Addition, calculated reaction energy (electronic energies, gas phase; relative to separate molecules; closed-shell steps only; machine-learned potential)

(reaction energy; kcal/mol)
- NN=C=C(N)O.O=C1CCCO1 → N/N=C(\C(N)=O)C1(O)CCCO1: -53.0 ± 0.8
- CC/C=C(/O)S.N=C1C(=N)C1Br → CC[C@H](C(=O)S)[C@@]1(N)C(=N)[C@@H]1Br: -51.1 ± 0.8
- NC(=S)OC=S.O=NC1=C(F)C1 → NC(=S)OCSC1(F)C=C1N=O: -27.7 ± 2.2
- C=CNCF.O=C1CC(=O)C1 → O=C1CC(O)(C/C=N/CF)C1: -20.4 ± 0.8
- C=C(N)C(C)C.C=NC1=C(Br)C1 → C=N[C@]1(CC(=N)C(C)C)C[C@@H]1Br: -50.2 ± 0.8
- C#CC(=C)Br.C/C(O)=C(/N)O → CC(Br)=C=CC(C)(O)C(N)=O: -56.1 ± 0.8
- CC1=C(N)CS1.S=C1CP2OC12 → C[C@H]1SC[C@]1(N)SC1=CP2O[C@H]12: -7.2 ± 0.8
- C=C1PC1O.O=C1SC1Br → O[C@H]1P=C1C[C@@]1(O)S[C@H]1Br: -27.4 ± 0.7
- FC1=NCC1.O/N=C1/CNN1 → O=N[C@]1([C@]2(F)CCN2)CNN1: -1.8 ± 0.8
- CSCC(C)=O.O=C1SC1Br → CS/C=C(\C)O[C@]1(O)S[C@H]1Br: -0.9 ± 0.8
- CC(=O)NCCOS(C)(=O)=O.COO → COOC(C)(O)NCCOS(C)(=O)=O: 5.3 ± 1.0
- CS(=O)(=O)OCCC(F)(F)F.O=COO → CS(=O)(O)(OCCC(F)(F)F)OOC=O: 38.0 ± 1.1
- C=[N+](C)[O-].CC(CCl)OS(C)(=O)=O → CC(CCl)OS(=O)(=O)CCN(C)O: -19.5 ± 0.9
- C=C(C)CCF.C=NC=C=C=O → C/C(=C/CF)CN(C)C=C=C=O: -29.2 ± 0.9
- CCOS(C)(=O)=O.[SiH4] → CCOS(C)(=O)(O)[SiH3]: 52.7 ± 0.6